Computed reactions, easiest found (gas phase, electronic energies; products apart; closed-shell steps only)

C=CC(C)(F)CSS
1. C[C@H]1SSC[C@@]1(C)F; Ea = 40.7 ± 0.6 kcal/mol   ΔE -18.7 ± 0.6 kcal/mol
2. CC1(F)CCSSC1; Ea = 43.3 ± 2.1 kcal/mol   ΔE -22.7 ± 0.6 kcal/mol
3. C[C@H]1SSC[C@]1(C)F; Ea = 44.5 ± 0.6 kcal/mol   ΔE -18.1 ± 0.6 kcal/mol
4. C=C/C(C)=C/SS.F; Ea = 55.8 ± 0.6 kcal/mol   ΔE 9.8 ± 0.6 kcal/mol  (loss of hydrogen fluoride)
5. C=CC(=C)CSS.F; Ea = 59.6 ± 0.6 kcal/mol   ΔE 13.3 ± 0.6 kcal/mol  (loss of hydrogen fluoride)
6. C=C=C(C)CSS.F; Ea = 71.4 ± 0.6 kcal/mol   ΔE 24.1 ± 0.6 kcal/mol  (loss of hydrogen fluoride)
7. C=CC(C)(F)C=S.S; Ea = 72.0 ± 0.6 kcal/mol   ΔE 25.4 ± 0.6 kcal/mol  (loss of hydrogen sulfide)

CC[C@]1(C)CC[C@@H](O)B1C
1. C.CB1C=C(C)CCC1O; Ea = 79.8 ± 2.1 kcal/mol   ΔE 4.4 ± 0.7 kcal/mol  (loss of methane)
2. CCC(C)(CC)B(C)C=O; Ea = 86.4 ± 0.7 kcal/mol   ΔE 11.6 ± 0.7 kcal/mol